Isomers by computed energy, kJ/mol (electronic energies, gas phase; best shapes found; machine-learned potential, ±3 kJ/mol)

CC1(C)CN[C@@H](O)[C@H](C=O)C1 < CC1(C)C=C(CO)C(O)NC1 < CC1(C)CN[C@@H]2O[C@]2(CO)C1 < CC(C)(/C=C/CO)C/N=C\O ≈ CC(C)(/C=C(\C=O)CO)CN < C=NC(O)/C(=C\C(C)C)CO
0, 39, 87, 93, 93, 143